N#CCN=C=N with 10 partners: lowest calculated barriers found (electronic energies, gas phase; relative to separate molecules; closed-shell steps only; machine-learned potential, ±0.6 kcal/mol)

| partner | products | barrier (kcal/mol) | reaction energy (kcal/mol) |
|---|---|---|---|
| hydrogen chloride | N#CC/N=C(/N)Cl | 14.7 | -20.1 |
| phosphaethene | CPN(C#N)CC#N | 15.3 | -36.7 |
| isoprene | C=CC(C)(C)N(C#N)CC#N | 26.7 | -19.5 |
| 1,3-butadiene | C=CC(C)N(C#N)CC#N | 27.7 | -20.9 |
| hydrogen cyanide | N#CCN(C#N)C=N | 28.9 | -15.2 |
| silane | N#CC/N=C/N[SiH3] | 34.6 | -42.1 |
| hydrogen sulfide | N#CCNC(=N)S | 36.0 | -21.9 |
| imidazole | N#C/C=N\C(=N)C1NC=CN1 | 36.0 | 12.7 |
| dimethylamine | CN(C)C(=N)CN=C=N | 42.5 | -17.3 |
| hydroxylamine | N=C=NCC(=N)NO | 49.0 | -15.3 |